Isomers, calculated energies in eV (electronic energies, gas phase; best shapes found; from a machine-learned potential)

C=CCCC=N < C=CC/N=C/C < C=CCNC=C
0.00, 0.14 ± 0.02, 0.31 ± 0.02

CC(C)/C=C\CCC=N < C=CC(/N=C/C)C(C)C < C=CNC(C=C)C(C)C < C=CN1[C@H](C(C)C)[C@@H]1C
0.00, 0.01 ± 0.03, 0.30 ± 0.03, 0.57 ± 0.03

C[C@@H]1CC=N[C@H]1S(C)(=O)=O < C[C@@H]1CC=N[C@@H]1S(C)(=O)=O < C=CNC(C=C)S(C)(=O)=O < C=CNC1CCOS1(=C)=O < C=CC1NCCOS1(=C)=O < C=CNC(C=C)=S(C)(=O)O < C=CC=S(C)(=O)OCC=N < C=CNC(C=C)S(=C)(=O)O
0.00, 0.17 ± 0.03, 1.16 ± 0.03, 2.81 ± 0.03, 2.87 ± 0.03, 2.96 ± 0.03, 3.20 ± 0.03, 3.22 ± 0.03

C[C@@H]1C[C@](F)(Cl)C(=N)S1 < N=C1C[C@@H](S)C[C@]1(F)Cl < C[C@@H](S)C[C@](F)(Cl)C#N < C[C@@H]1C[C@](F)(Cl)[C]NS1
0.00, 0.24 ± 0.03, 0.60 ± 0.03, 2.18 ± 0.03

S=C(S)/N=C\Cl < SSC1=NC1Cl < S=N/C(S)=C/Cl < S=C1C(Cl)N1S
0.00, 0.97 ± 0.02, 1.10 ± 0.09, 1.54 ± 0.02

C=N[C@H](P)C(C)(C)[C@@H](O)CC < CC[C@@H]1O[C@H](N(C)P)C1(C)C < CC[C@@H]1ON(C)[C@H](P)C1(C)C < CCC(ON(C)C=P)C(C)C < CCC(ONC)C(C)(C)C=P
0.00, 0.16 ± 0.03, 0.98 ± 0.03, 1.45 ± 0.03, 1.68 ± 0.03